Computed reactions, easiest found (electronic energies, gas phase; products apart; machine-learned potential)

From O=CCC(O)Oc1ccccc1

| product | barrier (kJ/mol) | reaction energy (kJ/mol) | kind |
|---|---|---|---|
| C=CO.O=COc1ccccc1 | 173 ± 2 | 64 ± 2 |  |
| O=C1C=CC=CC1.O=CCC=O | 200 ± 2 | 144 ± 2 |  |
| O=CCC=O.Oc1ccccc1 | 202 ± 2 | 65 ± 2 |  |
| CC=O.O=COc1ccccc1 | 300 ± 2 | 25 ± 2 | loss of acetaldehyde |
| O=C[C@H]1[C@H]2C=CCC=C2O[C@H]1O | 424 ± 2 | 80 ± 2 |  |

From O=CCC(O)c1ccco1

| product | barrier (kJ/mol) | reaction energy (kJ/mol) | kind |
|---|---|---|---|
| C=CO.O=Cc1ccco1 | 152 ± 2 | 90 ± 2 |  |
| O[C@H]1C[C@@H](c2ccco2)O1 | 223 ± 2 | 42 ± 2 |  |
| O[C@H]1C[C@H](c2ccco2)O1 | 227 ± 2 | 48 ± 2 |  |
| CC=O.O=Cc1ccco1 | 279 ± 2 | 52 ± 2 | loss of acetaldehyde |
| O/C=C/C(O)c1ccco1 | 293 ± 2 | 41 ± 2 | [1,3] hydrogen shift |
| C=C=O.O/C=C1\CC=CO1 | 352 ± 2 | 174 ± 2 | loss of ketene |
| O=CC/C=C1\C=CC(O)O1 | 363 ± 2 | 38 ± 2 | [1,5] shift of a group |

From CC(C)C(O)CC=O

| product | barrier (kJ/mol) | reaction energy (kJ/mol) | kind |
|---|---|---|---|
| C=CO.CC(C)C=O | 163 ± 1 | 101 ± 1 |  |
| C=C(C)C(O)CCO | 290 ± 1 | 58 ± 1 |  |
| C=C(O)C(C)C.C=O | 291 ± 1 | 117 ± 1 | loss of formaldehyde |
| CC(C)C=O.CC=O | 383 ± 1 | 62 ± 1 | loss of acetaldehyde |
| CCC.O=CCC=O | 388 ± 1 | 81 ± 1 |  |

From O=CCC(O)C=O

| product | barrier (kJ/mol) | reaction energy (kJ/mol) | kind |
|---|---|---|---|
| C=CO.O=CC=O | 178 ± 1 | 125 ± 1 |  |
| OC1=COC(O)C1 | 214 ± 1 | 24 ± 1 |  |
| O=C[C@H]1C[C@H](O)O1 | 235 ± 1 | 61 ± 1 |  |
| O.O=C/C=C/C=O | 242 ± 1 | 48 ± 1 | loss of water |
| O=C1OCCC1O | 262 ± 1 | -82 ± 1 |  |
| O=CC/C(O)=C\O | 319 ± 1 | 34 ± 1 | [1,3] hydrogen shift |
| C=C=O.O/C=C\O | 329 ± 1 | 129 ± 1 | loss of ketene |

From O=CCC(O)c1ccc(C(F)(F)F)cc1

| product | barrier (kJ/mol) | reaction energy (kJ/mol) | kind |
|---|---|---|---|
| C=CO.O=Cc1ccc(C(F)(F)F)cc1 | 158 ± 4 | 95 ± 4 |  |
| O[C@H]1C[C@@H]2O[C@@H]3C=C1[C@H]2C=C3C(F)(F)F | 259 ± 4 | 203 ± 5 |  |
| C=C(O)c1ccc(C(F)(F)F)cc1.C=O | 284 ± 5 | 113 ± 4 | loss of formaldehyde |
| CC=O.O=Cc1ccc(C(F)(F)F)cc1 | 300 ± 5 | 56 ± 4 | loss of acetaldehyde |
| FC(F)(F)c1ccccc1.O=CCC=O | 386 ± 4 | 82 ± 4 |  |
| O=C1C[C@H](O)C2=C[C@H]1C(C(F)(F)F)=CC2 | 387 ± 4 | 271 ± 4 |  |

From C=C(C)C(O)CC=O

| product | barrier (kJ/mol) | reaction energy (kJ/mol) | kind |
|---|---|---|---|
| C=C(C)C=O.C=CO | 147 ± 1 | 78 ± 1 |  |
| C=C(C)[C@H]1C[C@@H](O)O1 | 219 ± 1 | 39 ± 1 |  |
| CC1=C(O)CC(O)C1 | 248 ± 1 | -50 ± 1 |  |
| C=C1COCCC1O | 251 ± 1 | 5 ± 1 |  |
| C=C(C)/C=C/C=O.O | 255 ± 1 | 21 ± 1 | loss of water |
| C=C(C)C(=C)O.C=O | 262 ± 1 | 99 ± 1 | loss of formaldehyde |
| CC1(C)OC1CC=O | 281 ± 2 | 32 ± 1 |  |

From O=CCC(O)C(F)F

| product | barrier (kJ/mol) | reaction energy (kJ/mol) | kind |
|---|---|---|---|
| C=CO.O=CC(F)F | 177 ± 2 | 133 ± 2 |  |
| O[C@H]1C[C@H](C(F)F)O1 | 231 ± 2 | 53 ± 2 |  |
| O[C@H]1C[C@@H](C(F)F)O1 | 235 ± 2 | 49 ± 2 |  |
| F.O=CC/C(O)=C\F | 306 ± 2 | 88 ± 2 | loss of hydrogen fluoride |
| O/C=C/C(O)C(F)F | 308 ± 2 | 46 ± 2 | [1,3] hydrogen shift |
| C=C(O)C(F)F.[C-]#[O+].[H][H] | 344 ± 2 | 154 ± 2 |  |
| O.O=CCC=C(F)F | 359 ± 2 | 86 ± 2 | loss of water |
| CC=O.O=CC(F)F | 412 ± 2 | 94 ± 2 | loss of acetaldehyde |

From COC(=O)C(O)CC=O

| product | barrier (kJ/mol) | reaction energy (kJ/mol) | kind |
|---|---|---|---|
| C=CO.COC(=O)C=O | 169 ± 2 | 127 ± 2 |  |
| CO[C@]1(O)OC=C[C@H]1O | 206 ± 2 | 62 ± 2 |  |
| CO[C@]1(O)O[C@@H]1CC=O | 225 ± 2 | 138 ± 2 |  |
| CO.O=CCC=O.[C-]#[O+] | 242 ± 2 | 147 ± 2 |  |
| COC1=C(O)CC(O)O1 | 247 ± 2 | 106 ± 2 |  |
| COC(=O)C(O)/C=C\O | 303 ± 2 | 18 ± 2 | [1,3] hydrogen shift |
| CO/C(O)=C(\O)CC=O | 323 ± 2 | 106 ± 2 | [1,3] hydrogen shift |
| CC=O.COC(=O)C=O | 412 ± 2 | 88 ± 2 | loss of acetaldehyde |

From NC(=O)C(O)CC=O

| product | barrier (kJ/mol) | reaction energy (kJ/mol) | kind |
|---|---|---|---|
| C=CO.NC(=O)C=O | 164 ± 2 | 123 ± 2 |  |
| N[C@]1(O)OC=C[C@H]1O | 202 ± 2 | 82 ± 2 |  |
| N=C(O)C(O)CC=O | 202 ± 2 | 56 ± 2 | [1,3] hydrogen shift |
| O=C1N[C@H](O)C[C@@H]1O | 210 ± 2 | -16 ± 2 |  |
| N[C@]1(O)O[C@@H]1CC=O | 212 ± 2 | 154 ± 2 |  |
| NC(=O)[C@H]1C[C@H](O)O1 | 236 ± 2 | 58 ± 2 |  |
| N=C1O[C@H](O)C[C@H]1O | 237 ± 2 | 45 ± 2 |  |
| NC(=O)/C=C/C=O.O | 289 ± 2 | 67 ± 2 | loss of water |
| CC=O.NC(=O)C=O | 395 ± 2 | 85 ± 2 | loss of acetaldehyde |
| N=C=O.O=CCCO | 396 ± 2 | 87 ± 2 | loss of isocyanic acid |

From COCC(O)CC=O

| product | barrier (kJ/mol) | reaction energy (kJ/mol) | kind |
|---|---|---|---|
| C=CO.COCC=O | 166 ± 1 | 114 ± 1 |  |
| COC[C@H]1C[C@H](O)O1 | 229 ± 1 | 55 ± 1 |  |
| COCC(O)/C=C/O | 295 ± 1 | 43 ± 1 | [1,3] hydrogen shift |
| C=C(O)COC.C=O | 302 ± 1 | 118 ± 1 | loss of formaldehyde |
| CO/C=C/CC=O.O | 327 ± 1 | 52 ± 1 | loss of water |
| CC=O.COCC=O | 392 ± 1 | 76 ± 1 | loss of acetaldehyde |
| COC.O=CCC=O | 438 ± 1 | 89 ± 1 |  |

From C[Si](C)(C)C(O)CC=O

| product | barrier (kJ/mol) | reaction energy (kJ/mol) | kind |
|---|---|---|---|
| C=CO.C[Si](C)(C)C=O | 157 ± 3 | 121 ± 3 |  |
| C[Si](C)(C)C(=O)CCO | 216 ± 3 | -2 ± 3 |  |
| C[Si](C)(C)[C@H]1C[C@H](O)O1 | 220 ± 3 | 53 ± 3 |  |
| C[Si](C)(C)O[C@H]1C[C@@H]1O | 222 ± 3 | -32 ± 3 |  |
| C[Si](C)(C)/C=C/C=O.O | 225 ± 3 | 33 ± 3 | loss of water |
| C=C(O)[Si](C)(C)C.C=O | 276 ± 3 | 108 ± 3 | loss of formaldehyde |
| C[Si](C)(C)C(O)/C=C/O | 299 ± 3 | 43 ± 3 | [1,3] hydrogen shift |
| C[Si]1(C)C[C@H](O)C[C@@H]1O | 331 ± 3 | -12 ± 3 |  |
| C[Si]1(C)C[C@H](O)C[C@H]1O | 336 ± 3 | -3 ± 3 |  |
| CC=O.C[Si](C)(C)C=O | 384 ± 3 | 83 ± 3 | loss of acetaldehyde |

From CS(=O)C(O)CC=O

| product | barrier (kJ/mol) | reaction energy (kJ/mol) | kind |
|---|---|---|---|
| CSO.O=C/C=C\O | 100 ± 2 | 76 ± 2 |  |
| CSO.O=C/C=C/O | 113 ± 2 | 64 ± 2 |  |
| C[S+](O)[C-](O)CC=O | 216 ± 2 | 135 ± 2 | [1,3] hydrogen shift |
| [CH2-][S+](O)C(O)CC=O | 218 ± 2 | 123 ± 2 | [1,3] hydrogen shift |
| C[S+]1OC(O)C[C-]1O | 242 ± 2 | 218 ± 2 |  |